Lowest calculated barriers found (gas phase, electronic energies; reactants and products apart; closed-shell steps only; machine-learned potential)

reactant: C=C(Cl)C=N.CSC1=NC1
product: CSC12CN1CC(Cl)=CN2
reaction energy: -32.4 ± 0.7 kcal/mol
barrier: 28.0 ± 0.7 kcal/mol

reactant: C=C(Cl)C=N.CSC1=NC1
product: CSC1=CN1C(C)(Cl)C=N
reaction energy: 14.0 ± 0.7 kcal/mol
barrier: 42.9 ± 0.7 kcal/mol

---

reactant: O=C1CC12BO2.O=COC#CO
product: O=COC#COBOC1CC1=O
reaction energy: -70.4 ± 0.8 kcal/mol
barrier: 14.2 ± 0.8 kcal/mol

---

reactant: COS(C)(=O)=O.[N-]=[N+]=N
product: COS1(C)(=O)NO1.N#N
reaction energy: 24.0 ± 0.6 kcal/mol
barrier: 44.5 ± 2.1 kcal/mol

reactant: COS(C)(=O)=O.[N-]=[N+]=N
product: COS(C)(=O)(O)N=[N+]=[N-]
reaction energy: 38.6 ± 0.7 kcal/mol
barrier: 45.3 ± 0.6 kcal/mol

reactant: COS(C)(=O)=O.[N-]=[N+]=N
product: CN=[N+]=[N-].CS(=O)(=O)O
reaction energy: -3.5 ± 0.6 kcal/mol
barrier: 51.9 ± 0.6 kcal/mol

reactant: COS(C)(=O)=O.[N-]=[N+]=N
product: COS1(C)(=O)NN=NO1
reaction energy: 53.3 ± 0.6 kcal/mol
barrier: 59.4 ± 0.6 kcal/mol

reactant: COS(C)(=O)=O.[N-]=[N+]=N
product: COS1(C)(=O)N=NNO1
reaction energy: 71.2 ± 0.7 kcal/mol
barrier: 82.3 ± 0.7 kcal/mol

reactant: COS(C)(=O)=O.[N-]=[N+]=N
product: CN=[N+]=[N-].COS(=O)O
reaction energy: 11.6 ± 0.6 kcal/mol
barrier: 85.7 ± 0.7 kcal/mol

reactant: COS(C)(=O)=O.[N-]=[N+]=N
product: COS(C)(=O)=[N+]=NN[O-]
reaction energy: 58.5 ± 0.6 kcal/mol
barrier: 87.8 ± 0.7 kcal/mol

reactant: COS(C)(=O)=O.[N-]=[N+]=N
product: COS(C)=O.N#N.N=O
reaction energy: 14.5 ± 2.1 kcal/mol
barrier: 88.0 ± 0.6 kcal/mol

---

reactant: CS(=O)(=O)OCC=O.F
product: CS(=O)(=O)OCC(O)F
reaction energy: -11.5 ± 0.6 kcal/mol
barrier: 36.0 ± 0.6 kcal/mol

reactant: CS(=O)(=O)OCC=O.F
product: CS(=O)(=O)F.O=CCO
reaction energy: 0.1 ± 0.6 kcal/mol
barrier: 54.7 ± 0.6 kcal/mol

reactant: CS(=O)(=O)OCC=O.F
product: COS(C)(=O)=O.O=CF
reaction energy: -3.3 ± 0.6 kcal/mol
barrier: 68.8 ± 0.6 kcal/mol

---

reactant: CN1C=CCC1.N=CCC1=CN1
product: CN1CCC[C@@H]1[C@H]1N/C1=C\C=N
reaction energy: -58.1 ± 0.8 kcal/mol
barrier: 21.1 ± 0.9 kcal/mol

---

reactant: COC(C)C(C)(C)OC
product: C=C(C)C(C)OC.CO
reaction energy: 15.6 ± 0.4 kcal/mol
barrier: 67.3 ± 0.4 kcal/mol

reactant: COC(C)C(C)(C)OC
product: C=CC(C)(C)OC.CO
reaction energy: 17.4 ± 0.4 kcal/mol
barrier: 67.9 ± 0.4 kcal/mol

reactant: COC(C)C(C)(C)OC
product: C=O.COC(C)C(C)C
reaction energy: 10.7 ± 0.4 kcal/mol
barrier: 87.8 ± 2.0 kcal/mol

---

reactant: CS(=O)(=O)OCS
product: C=S.CS(=O)(=O)O
reaction energy: 17.9 ± 0.5 kcal/mol
barrier: 29.3 ± 0.5 kcal/mol

reactant: CS(=O)(=O)OCS
product: CS1(=O)(O)OCS1
reaction energy: 44.1 ± 0.5 kcal/mol
barrier: 51.1 ± 0.7 kcal/mol

reactant: CS(=O)(=O)OCS
product: C=S(=O)(O)OCS
reaction energy: 48.0 ± 0.5 kcal/mol
barrier: 70.0 ± 0.5 kcal/mol

---

reactant: CCC(=C=C=O)C(C)(N)F
product: CCC(=C=C=O)C(C)=N.F
reaction energy: 12.1 ± 0.7 kcal/mol
barrier: 44.4 ± 0.7 kcal/mol

reactant: CCC(=C=C=O)C(C)(N)F
product: CC(=N)F.CCC#CC=O
reaction energy: 19.0 ± 0.7 kcal/mol
barrier: 57.5 ± 0.7 kcal/mol

reactant: CCC(=C=C=O)C(C)(N)F
product: C=C.CC(N)(F)C#CC=O
reaction energy: 34.8 ± 0.7 kcal/mol
barrier: 63.5 ± 0.7 kcal/mol

reactant: CCC(=C=C=O)C(C)(N)F
product: CCC1=C=C(O)NC1(C)F
reaction energy: 14.6 ± 0.7 kcal/mol
barrier: 66.4 ± 0.7 kcal/mol

reactant: CCC(=C=C=O)C(C)(N)F
product: CCC1=CC(=O)NC1(C)F
reaction energy: -47.4 ± 0.7 kcal/mol
barrier: 73.5 ± 0.7 kcal/mol

reactant: CCC(=C=C=O)C(C)(N)F
product: C/C=C(\C#CO)C(C)(N)F
reaction energy: 14.9 ± 0.7 kcal/mol
barrier: 79.6 ± 0.7 kcal/mol